Calculated reactions, lowest barriers found (electronic energies, gas phase; relative to separate molecules; machine-learned potential)

**N#CC1=CC(=O)NC1=O.O=[O+][O-]**

| product | barrier (kcal/mol) | reaction energy (kcal/mol) | kind |
|---|---|---|---|
| N#C[C@@]12OOO[C@@H]1C(=O)NC2=O | 6.7 ± 0.8 | -41.9 ± 0.8 | [3+2] cycloaddition |
| N#CC1=CC(=O)N(OOO)C1=O | 35.7 ± 2.2 | -5.9 ± 0.8 | addition |

**CS(=O)C1=CC(=O)NC1=O.O=[O+][O-]**

| product | barrier (kcal/mol) | reaction energy (kcal/mol) | kind |
|---|---|---|---|
| CS(=O)C12OOOC1C(=O)NC2=O | 5.7 ± 0.9 | -49.2 ± 0.9 | [3+2] cycloaddition |
| CS(=O)C1=CC(=O)N(OOO)C1=O | 35.1 ± 2.2 | -7.4 ± 0.9 | addition |

**O=C1C=C(F)C(=O)N1.Oc1ccccc1**

| product | barrier (kcal/mol) | reaction energy (kcal/mol) | kind |
|---|---|---|---|
| O=C1NC(=O)[C@@]2(F)[C@@H]1[C@H]1C=C[C@]2(O)C=C1 | 28.2 ± 1.1 | -4.6 ± 1.1 | [4+2] cycloaddition |
| O=C1C=C(F)C(=O)N1C1C=CC(O)=CC1 | 65.1 ± 1.1 | 14.5 ± 1.1 | addition |